Calculated reactions (gas phase, no zero-point energy; reactants and products apart; closed-shell steps only)

C/[CH:4]=C(/P)C#[CH:3].CCON[C:1]#[N:2] → CCON[C:1]1=[N:2][CH:4](C)C(P)=C=[CH:3]1 ([4+2] cycloaddition): formed C1–C3, N2–C4; energy change -10 ± 1 kcal/mol, activation energy 31 ± 1 kcal/mol

C/C=C(/P)[C:4]#[CH:3].CCO[NH:1]C#[N:2] → C/C=C(P)\[CH:4]=[CH:3]\[N:2]=C=[N:1]OCC (addition): broken N1–H5; formed N2–C3, H5–C4; energy change -27 ± 1 kcal/mol, activation energy 36 ± 1 kcal/mol

C#C[CH2:1][CH:2]1[BH-:3]2C(=[N+]=O)[CH:4]12 → C#C/[CH:1]=[CH:2]/[CH:4]=C(/N=O)[BH2:3] (rearrangement): broken C1–H5, C2–B3, B3–C4; formed B3–H5; energy change -9 ± 2 kcal/mol, activation energy 26 ± 2 kcal/mol

C#CC[CH:1]1[BH-:2]2C(=[N+]=[O:3])[CH:4]12 → C#CC[C:1]1=[CH:4]/C(=N\[OH:3])[BH:2]1 (rearrangement): broken C1–H5, B2–C4; formed O3–H5; energy change -20 ± 2 kcal/mol, activation energy 55 ± 2 kcal/mol

C#C[CH2:1]C1[BH-:2]2C(=[N+]=[O:3])[CH:4]12 → C#C[C@H:1]1[C@H]2[BH:2]/C(=N/[OH:3])[C@H:4]21 (rearrangement): broken C1–H5, B2–C4; formed C1–C4, O3–H5; energy change -14 ± 2 kcal/mol, activation energy 57 ± 2 kcal/mol

C/C=C(\Cl)O[C@H:1]1[C@H](N)C[N:2]1[CH3:3] → C/C=C(\Cl)O[CH2:1]C(N)C[N:2]=[CH2:3] (rearrangement): broken C1–N2, C3–H4; formed C1–H4; energy change -6 ± 1 kcal/mol, activation energy 65 ± 2 kcal/mol

C/C=C(\Cl)O[C@@H:1]1N(C)C[C@H:2]1[NH2:3] → C/C=C(\Cl)O[CH2:1]N(C)C[CH:2]=[NH:3] (rearrangement): broken C1–C2, N3–H4; formed C1–H4; energy change 0 ± 1 kcal/mol, activation energy 94 ± 1 kcal/mol

O=[C:2]([O:1]C1=CCCC1)[CH3:3] → C1=C([OH:1])CCC1.O=[C:2]=[CH2:3] (loss of ketene): broken O1–C2, C3–H4; formed O1–H4; energy change 35 ± 1 kcal/mol, activation energy 73 ± 1 kcal/mol

CC([O:3][C:1]1=CCC[CH2:2]1)=[O:4] → C1=[C:1]=[CH:2]CC1.CC(=[O:3])[OH:4] (loss of acetic acid): broken C1–O3, C2–H5; formed O4–H5; energy change 81 ± 1 kcal/mol, activation energy 89 ± 1 kcal/mol

CC[C:1]1([OH:2])CC[C:3]1=C=[S:4] → CC[C:1](CC[C:3]#C[SH:4])=[O:2] (rearrangement): broken C1–C3, O2–H5; formed S4–H5; energy change -2 ± 1 kcal/mol, activation energy 26 ± 1 kcal/mol

C[CH2:1][C:2]1(O)CC[C:3]1=C=[S:4] → C/[CH:1]=[C:2](/O)CC[C:3]#C[SH:4] (rearrangement): broken C1–H5, C2–C3; formed S4–H5; energy change 8 ± 1 kcal/mol, activation energy 34 ± 1 kcal/mol

CC[C:1]1(O)[CH2:2][CH2:3][C:4]1=C=S → CC[C:1](O)=[CH2:2].S=C=[C:4]=[CH2:3] (retro-[2+2] cycloaddition): broken C1–C4, C2–C3; energy change 31 ± 1 kcal/mol, activation energy 45 ± 1 kcal/mol

CC[C:1]1([OH:2])C(=C=S)C[CH2:3]1 → CC[C:1]1=[CH:3]CC1=C=S.[OH2:2] (loss of water): broken C1–O2, C3–H4; formed O2–H4; energy change 17 ± 1 kcal/mol, activation energy 71 ± 1 kcal/mol

CC[C:1]1([OH:2])C(=C=S)C[CH2:3]1 → CC[C:1](C(=C=S)C[CH3:3])=[O:2] (rearrangement): broken C1–C3, O2–H4; formed C3–H4; energy change -22 ± 1 kcal/mol, activation energy 77 ± 1 kcal/mol

O=[N+]([O-])c1ccc(/C=[O+]\[O-:1])[cH:2]c1 → O=[N+]([O-])C1=C[CH:2]2C(=CO[O:1]2)C=C1 (ring closure (ring of 5)): formed O1–C2; energy change 0 ± 1 kcal/mol, activation energy 24 ± 1 kcal/mol

O=[N+]([O-])c1ccc(/[CH:1]=[O+]\[O-:2])cc1 → O=[N+]([O-])c1ccc([CH:1]2O[O:2]2)cc1 (ring closure (ring of 3)): formed C1–O2; energy change -22 ± 1 kcal/mol, activation energy 24 ± 1 kcal/mol

O=[N+]([O-])c1cc[c:3](/C=[O+:1]\[O-:2])[cH:4]c1 → O=[N+]([O-])C1=C[C@@H:4]2[O:2][C@:3]2(C=[O:1])C=C1 (rearrangement): broken O1–O2; formed O2–C3, O2–C4; energy change -47 ± 1 kcal/mol, activation energy 50 ± 2 kcal/mol

[O-]/[O+]=C\c1cc[c:1]([N+:2]([O-])=[O:3])cc1 → O=[N:2][O:3][c:1]1ccc(/C=[O+]\[O-])cc1 ([1,2] shift of a group): broken C1–N2; formed C1–O3; energy change -1 ± 1 kcal/mol, activation energy 62 ± 1 kcal/mol

CO/[CH:3]=C\N=[S:4].c1n[n:2]c([NH2:1])o1 → CO[CH:3](/C=N\[SH:4])[n:2]1ncoc1=[NH:1] (addition): broken N1–H5; formed N2–C3, H5–S4; energy change -25 ± 2 kcal/mol, activation energy 11 ± 2 kcal/mol

CO/C=[CH:3]\N=[S:4].N[c:1]1ocn[n:2]1 → COC=[C:3]=N[S:4][N:2]1N=CO[CH:1]1N (addition): broken C3–H5; formed C1–H5, N2–S4; energy change 9 ± 2 kcal/mol, activation energy 48 ± 2 kcal/mol

OC(OC[OH:1])[C:2](=S)[Cl:3] → OC1OC[O:1][C:2]1=S.[ClH:3] (loss of hydrogen chloride): broken O1–H4, C2–Cl3; formed O1–C2, Cl3–H4; energy change 0 ± 1 kcal/mol, activation energy 34 ± 1 kcal/mol

O[CH2:1][O:2][CH:3](O)C(Cl)=[S:4] → O/[CH:3]=C(\Cl)[SH:4].O[CH:1]=[O:2] (loss of formic acid): broken C1–H5, O2–C3; formed S4–H5; energy change -1 ± 1 kcal/mol, activation energy 39 ± 1 kcal/mol

OC[O:1][CH:2](C(=S)Cl)[OH:3] → OC[OH:1].S=C(Cl)[CH:2]=[O:3] (fragmentation): broken O1–C2, O3–H4; formed O1–H4; energy change 14 ± 1 kcal/mol, activation energy 49 ± 1 kcal/mol

OC(C(=S)Cl)[O:3][CH2:2][OH:1] → OC(C(=S)Cl)[OH:3].[O:1]=[CH2:2] (loss of formaldehyde): broken O1–H4, C2–O3; formed O3–H4; energy change 16 ± 1 kcal/mol, activation energy 51 ± 1 kcal/mol

OCOC([OH:1])[C:2](Cl)=[S:3] → OCO[C@H]1[O:1][C@@:2]1(Cl)[SH:3] (rearrangement): broken O1–H4; formed O1–C2, S3–H4; energy change 19 ± 1 kcal/mol, activation energy 54 ± 1 kcal/mol